Computed reactions and their energies (electronic energies, gas phase; relative to the pair in contact; closed-shell steps only; from a machine-learned potential, ±0.9 kcal/mol)

reaction, reaction energy (kcal/mol)
O=P([O-])(O)OCC1CO1.[N-]=[N+]=N>>[N-]=[N+]=NCC([O-])COP(=O)(O)O,+9.3
O=P([O-])(O)OCC1CO1.[N-]=[N+]=N>>[O-]P1(O)(OCC2CO2)NN=NO1,+55.3